Calculated barriers (electronic energies, gas phase; closed-shell steps only)

CSC(C)N

| product | barrier (kcal/mol) |
|---|---|
| CC=N.CS | 47.9 ± 0.4 |
| C=CN.CS | 54.4 ± 0.4 |
| C=S.CCN | 58.2 ± 0.4 |
| C[NH2+]C(C)[S-] | 73.7 ± 0.3 |
| C=CSC.N | 73.9 ± 0.3 |
| C.CSC=N | 85.4 ± 2.0 |

CP(C)C(N)Cc1cccs1

| product | barrier (kcal/mol) |
|---|---|
| C=C1CC=CS1.CP(C)C=N | 58.9 ± 0.8 |
| CP(C)/C=C/c1cccs1.N | 67.2 ± 0.8 |
| CP(C)C=N.Cc1cccs1 | 98.7 ± 0.8 |

NC(CC1CC1)c1ccco1

| product | barrier (kcal/mol) |
|---|---|
| C=CCCC(N)c1ccco1 | 70.7 ± 2.2 |
| C=C(C)CC(N)c1ccco1 | 72.5 ± 2.2 |
| N/C(=C/C=C\C=O)CC1CC1 | 81.3 ± 0.8 |
| CC1CC1.N=Cc1ccco1 | 102.7 ± 0.8 |